Calculated reaction path (gas phase, electronic energies; ±0.6 kcal/mol)

CNOC1=C(C)CC1 → C=N.CC1CCC1=O

Reactant (Å):
C -1.709 0.600 2.299
N -0.809 1.418 1.497
O 0.321 0.586 1.166
C 0.299 0.277 -0.157
C 0.863 -0.734 -0.833
C 1.665 -1.933 -0.484
C 0.412 -0.157 -2.164
C -0.247 1.004 -1.349
H -2.176 -0.142 1.656
H -1.200 0.094 3.121
H -2.481 1.257 2.695
H -0.380 2.112 2.099
H 2.665 -1.877 -0.918
H 1.769 -2.031 0.594
H 1.198 -2.840 -0.869
H -0.289 -0.771 -2.732
H 1.214 0.176 -2.823
H 0.178 1.990 -1.531
H -1.332 1.061 -1.416

Transition state (Å), 23 kcal/mol above it:
C -1.363 -0.105 1.680
N -0.930 1.167 2.097
O 0.782 1.494 0.956
C 0.555 0.952 -0.147
C 0.671 -0.372 -0.596
C 1.318 -1.588 -0.051
C 0.064 -0.040 -1.942
C -0.136 1.419 -1.428
H -0.849 -0.350 0.694
H -1.123 -0.938 2.343
H -2.424 -0.086 1.430
H -0.203 1.065 2.801
H 2.220 -1.824 -0.621
H 1.599 -1.436 0.989
H 0.658 -2.453 -0.119
H -0.854 -0.577 -2.180
H 0.754 -0.139 -2.781
H 0.392 2.188 -1.985
H -1.174 1.714 -1.286

Product (Å), at -37 kcal/mol:
C -2.347 0.178 2.733
N -1.732 0.739 1.772
O 1.299 1.114 0.966
C 0.746 0.737 -0.031
C 0.517 -0.643 -0.642
C 1.636 -1.655 -0.540
C 0.239 0.090 -1.985
C 0.134 1.444 -1.234
H -0.415 -1.034 -0.230
H -1.981 0.157 3.759
H -3.293 -0.315 2.535
H -0.859 1.151 2.098
H 2.567 -1.239 -0.928
H 1.803 -1.938 0.497
H 1.402 -2.553 -1.109
H -0.643 -0.229 -2.530
H 1.105 0.057 -2.643
H 0.678 2.301 -1.622
H -0.895 1.727 -1.012

Changing bonds at start, saddle and product (Å; atoms numbered as listed): C1-H9 1.09, 1.14, 3.74; N2-O3 1.44, 2.08, 3.16; C5-H9 3.97, 1.99, 1.09


C#CC(C)(Cl)CO → C=C=C(C)Cl.C=O (loss of formaldehyde)

Reactant (Å):
C 0.226 0.838 2.282
C -0.033 0.593 1.132
C -0.301 0.229 -0.258
C 0.517 1.073 -1.223
Cl -2.050 0.517 -0.587
C -0.005 -1.260 -0.463
O -0.691 -2.103 0.422
H 0.439 1.084 3.293
H 1.578 0.927 -1.026
H 0.295 0.778 -2.247
H 0.276 2.125 -1.099
H -0.315 -1.537 -1.469
H 1.080 -1.385 -0.379
H -0.474 -1.833 1.318

Transition state (Å), 47 kcal/mol above it:
C -0.041 0.068 2.165
C -0.165 0.672 1.061
C -0.358 0.602 -0.289
C 0.639 1.121 -1.289
Cl -2.028 0.874 -0.810
C -0.052 -1.401 -0.351
O -0.192 -2.017 0.760
H 0.058 0.294 3.208
H 1.649 0.982 -0.909
H 0.530 0.582 -2.228
H 0.470 2.178 -1.480
H -0.860 -1.478 -1.079
H 0.959 -1.303 -0.758
H -0.067 -1.128 1.695

Product (Å), at 14 kcal/mol:
C -0.097 0.016 2.055
C -0.139 0.533 0.856
C -0.152 1.025 -0.353
C 1.024 1.559 -1.104
Cl -1.666 1.086 -1.229
C -0.562 -2.205 -0.447
O 0.073 -2.818 0.375
H -0.240 0.631 2.934
H 1.921 1.471 -0.496
H 1.165 1.005 -2.031
H 0.864 2.606 -1.360
H -1.589 -1.867 -0.257
H -0.141 -1.956 -1.433
H 0.080 -1.044 2.187

Changing bonds at start, saddle and product (Å; atoms numbered as listed): C3-C6 1.53, 2.03, 3.26; O7-H14 0.96, 1.30, 2.54; C1-H14 2.92, 1.29, 1.08


S=C=C=C=N/N=C(/Cl)Br → N#CC(=C=S)/N=C(/Cl)Br ([1,3] shift of a group)

Reactant (Å):
S 2.592 1.268 -4.003
C 1.760 0.801 -2.776
C 1.078 0.416 -1.769
C 0.401 0.098 -0.736
N -0.301 -0.367 0.154
N -0.514 0.209 1.381
C -1.267 -0.460 2.158
Cl -1.593 0.175 3.703
Br -2.068 -2.110 1.764

Transition state (Å), 34 kcal/mol above it:
S 0.681 0.550 -4.262
C 0.925 0.226 -2.739
C 1.117 -0.023 -1.523
C 1.285 -0.348 -0.249
N 1.429 -0.679 0.880
N -0.007 0.587 2.031
C -1.167 0.133 1.951
Cl -2.409 0.908 2.877
Br -1.764 -1.323 0.912

Product (Å), at -35 kcal/mol:
S 0.648 -0.066 -2.886
C 0.665 -0.072 -1.347
C 0.717 -0.009 -0.013
C 1.944 -0.357 0.630
N 2.940 -0.651 1.142
N -0.298 0.513 0.799
C -1.525 0.332 0.618
Cl -2.661 1.092 1.648
Br -2.339 -0.753 -0.716

Changing bonds at start, saddle and product (Å; atoms numbered as listed): N5-N6 1.37, 2.23, 3.46; C3-N6 3.54, 3.78, 1.40